Isomers, calculated energies in kcal/mol (gas phase, no zero-point energy; best shapes found)

isomer,energy
COC(=S)/C(F)=N\C(=S)Cl,0
CO[n+]1c(Cl)sc([S-])c1F,50 ± 1
CON(C(=S)Cl)C(F)=C=S,63 ± 1
CO/N=C(\Cl)SSC#CF,77 ± 1

---

isomer,energy
ClC1=CC2CC2=C1,0
ClC1=CC2=C(C1)C2,18 ± 1
ClC1C=C2CC2=C1,25 ± 1

---

isomer,energy
C=C(C)C(=C)C(Cl)=C=O,0
CC1=C(CC(Cl)=C=O)C1,33 ± 1
C=C1CC1(C)OC#CCl,64 ± 1

---

isomer,energy
C[C@@H](C(=O)Cl)[C@@H](C#N)CO,0
N#CCC(CCO)C(=O)Cl,1 ± 1
N[C@H]1C[C@@H](C(=O)Cl)[C@@H]1C=O,15 ± 1
N=C1C[C@@H](C(=O)Cl)[C@@H]1CO,18 ± 1
NC1=C(CO)C(C(=O)Cl)C1,22 ± 1
N=C1C/C(=C(\O)Cl)C1CO,38 ± 1

---

isomer,energy
CCOC1=CSOC1,0
CCOC(=C=S)CO,4 ± 1
CCOC1(C=S)CO1,7 ± 1
CCO[C@@]12CS[C@@H]1O2,7 ± 1
C=[O+]/C(=C/[S-])OCC,37 ± 2

---

isomer,energy
C[C@@H]1OP(S)[C@H](C)C/C1=N/O,0
CCC/C(=N/O)C(C)OP=S,1 ± 1
C=C/C(CC(C)P(O)S)=N\O,9 ± 1
C[C@@H]1OP(S)[C@H](C)C=C1NO,10 ± 1
C[C@@H]1OP(S)[C@H](C)C[C@@H]1N=O,15 ± 1
C/C=C(\CC(C)P(O)S)N=O,19 ± 1
C[C@H](C/C(=N/O)[C@H](C)O)P=S,22 ± 1